Computed reactions and their energies (gas phase, no zero-point energy; reactants and products apart; ±0.6 kcal/mol)

Reactions of C=C=C=C=NO.CS/C=C/CO
  C=C1C#CN(O)[C@H](SC)[C@H]1CO   ΔE -1.6 kcal/mol  ([4+2] cycloaddition)
  C=C=C=CN(O)C(/C=C\O)SC   ΔE -22.8 kcal/mol  (addition)

---

Reactions of O=CN(CCl)CC(=O)O
  C=[N+](CC(=O)O)C([O-])Cl   ΔE 36.8 kcal/mol  ([1,3] shift of a group)
  O=COC(=O)CNCCl   ΔE 16.0 kcal/mol
  OC1=CN(CCl)C(O)O1   ΔE 39.3 kcal/mol
  O=C1CN(CCl)C(O)O1   ΔE 8.8 kcal/mol
  O=CN(C=C(O)O)CCl   ΔE 23.3 kcal/mol  ([1,3] hydrogen shift)
  O.O=C=CN(C=O)CCl   ΔE 42.7 kcal/mol  (loss of water)
  CN(C=O)CCl.O=C=O   ΔE -5.5 kcal/mol  (loss of carbon dioxide)
  O=C1OC(O)CN1CCl   ΔE 0.8 kcal/mol
  C=C(O)O.O=C=NCCl   ΔE 36.8 kcal/mol